Calculated relative energies of isomers, kJ/mol (electronic energies, gas phase; best shapes found; machine-learned potential)

O=CC1=CC2(CB1)C[SiH2]2  0
BCC1=C=C=CO[SiH2]C1  96 ± 3
BCC(=C=C=C=O)C[SiH3]  178 ± 3
BCC1(C#CC=O)C[SiH2]1  210 ± 3
BC[C@@]12C[Si@@H]1C2=C=CO  247 ± 3

CC1(C)NPCS1  0
CC1CSCPN1  25 ± 2
CC(C)=NPCS  60 ± 2
C=C(C)SCPN  65 ± 2
CC(C)=[NH+][P-]CS  123 ± 2

C#C/C(C)=C(/Br)C=C  0
CC1=C=CCC=C1Br  42 ± 2
C#CC1(C)CC=C1Br  48 ± 2
CC1=C=C[C@@H]2C[C@]12Br  177 ± 9

O[C@@]12C[C@@H](CS1)CC2=S  0
O=C1CC(CC=S)CS1  6 ± 3
O=C1CC(CS)C=C1S  7 ± 3
O=CCC1CSC(=S)C1  9 ± 3
CC1CSC(=O)C(=S)C1  20 ± 3
OC1=CC(CS)CC1=S  25 ± 3
O=C1CC(CS)CC1=S  46 ± 3
[O-]C1=C2CC(CS[SH+]2)C1  190 ± 3